Computed activation energies (gas phase, no zero-point energy; relative to separate molecules; machine-learned potential, ±5 kJ/mol)

# C=P.O=S(=O)(Cl)Cc1ccc(C(F)(F)F)cc1

| product | barrier (kJ/mol) | kind |
|---|---|---|
| CPOS(=O)(Cl)=Cc1ccc(C(F)(F)F)cc1 | 147 | addition |
| C=[PH](Cl)S(=O)(=O)Cc1ccc(C(F)(F)F)cc1 | 168 |  |
| C=PCl.O=S(O)Cc1ccc(C(F)(F)F)cc1 | 300 |  |